Ring opening: 10 computed examples (electronic energies, gas phase; from a machine-learned potential)

(barrier; kJ/mol)
C[C@H]1CC2=C1[C@](F)(SCN)S2>>CC1CC(=S)/C1=C(/F)SCN  42 ± 3
CSC1=CN=C=NS1>>CSC(=S)/C=N\C#N  44 ± 9
CC1=NC2=C(Cl)C2C1>>CC1=N[C]C(Cl)=CC1  49 ± 2
CCC1=C2[C@H](CN(C)[C@@H]2S)S1>>CCC(=S)C1=CCN(C)C1S  87 ± 3
C#CCOC1CC=N1>>C#CCO/C=N/C=C  109 ± 2
N#COC1=C(F)CC1=O>>C=C(F)C(=C=O)OC#N  112 ± 3
CCC1=C(N)N(C)C1>>C=C(CC)/C(N)=N/C  118 ± 2
CCC1=COC1(C)/C(Cl)=N/C>>CC/C(C=O)=C(C)\C(Cl)=N\C  140 ± 3
S=C=C[C@H]1C[C@H]2N[C@@H]12>>S=C=CC1[CH-][NH+]=CC1  176 ± 9
CC1(C)N=C(S)C=NC1Cl>>CC(C)=N/C(S)=C\N=C\Cl  177 ± 3